Easiest reactions found, calculated (electronic energies, gas phase; machine-learned potential, ±0.6 kcal/mol)

{"reactant": "CN(C)CC1[BH2-][S+]1C", "reactions_kcal_mol": [{"product": "CSBCCN(C)C", "barrier": 39, "reaction_energy": -23}, {"product": "CS[BH2-]CC=[N+](C)C", "barrier": 45, "reaction_energy": -4}]}